Calculated barriers (gas phase, no zero-point energy; closed-shell steps only; ±0.8 kcal/mol)

reactant: C[C@:1]1(F)[N:2]=C=C[C@@H:3]2C[C@:4]12C
product: C/[C:1](F)=[C:4](/C)C/[CH:3]=C\C#[N:2]
bonds: broken C1–N2, C3–C4
barrier: 16.8 kcal/mol

reactant: C[C@]12C[C@H]1C=C=N[C@:2]2([CH3:1])[F:3]
product: C[C@]12C[C@H]1C=C=N[C:2]2=[CH2:1].[FH:3]
bonds: broken C1–H4, C2–F3; formed F3–H4
barrier: 53.7 kcal/mol

reactant: C[C@]1(F)N=[C:1]=C[C@@H:2]2[CH2:3][C@:4]12C
product: CC1(F)N=[CH:1]C=[CH:2][CH:3]=[C:4]1C
bonds: broken C2–C4, C3–H5; formed C1–H5
barrier: 57.8 kcal/mol

reactant: C[C@@H](O)[C@](F)(CO)[CH2:3][C@@H:1](C)[Cl:2]
product: C[C@@H](O)[C@](F)(CO)/[CH:3]=[CH:1]/C.[ClH:2]
bonds: broken C1–Cl2, C3–H4; formed Cl2–H4
barrier: 56.0 kcal/mol

reactant: C[C@@H](O)[C@](F)(CO)C[C@@H:2]([CH3:1])[Cl:3]
product: C[C@@H](O)[C@](F)(CO)C[CH:2]=[CH2:1].[ClH:3]
bonds: broken C1–H4, C2–Cl3; formed Cl3–H4
barrier: 58.3 kcal/mol

reactant: C[C@@H](Cl)C[C@@](F)(CO)[C@@H:1]([CH3:2])[OH:3]
product: C[C@@H](Cl)C[C@@](F)(CO)[CH:1]=[CH2:2].[OH2:3]
bonds: broken C1–O3, C2–H4; formed O3–H4
barrier: 70.9 kcal/mol

reactant: C[C@@H](Cl)C[C@@:1](F)(CO)[C@@H:2](C)[OH:3]
product: C[C@@H](Cl)C[C@@H:1](F)CO.C[CH:2]=[O:3]
bonds: broken C1–C2, O3–H4; formed C1–H4
barrier: 96.1 kcal/mol

reactant: C[C@@H](Cl)C[C@:1](F)([C@@H](C)O)[CH2:2][OH:3]
product: C[C@@H](Cl)C[C@H:1](F)[C@@H](C)O.[CH2:2]=[O:3]
bonds: broken C1–C2, O3–H4; formed C1–H4
barrier: 102.3 kcal/mol